Calculated reaction energies (electronic energies, gas phase; machine-learned potential, ±3 kJ/mol)

{"reactant": "CN1CC2=C1C(N)CBB2N", "reactions_kj_mol": [{"product": "C=C1B(N)BCC(N)/C1=N\\C", "reaction_energy": -33, "type": "ring opening"}, {"product": "CN1C[C@@]23B(N)BC[C@]2(N)[C@@H]13", "reaction_energy": 58}, {"product": "CBB(N)C1=C(C=N)N(C)C1", "reaction_energy": 46}]}